Easiest reactions found, calculated (gas phase, electronic energies; products apart)

Reactions of S=C1CSCO1
* C=S.O=C1CS1, Ea = 52 ± 1 kcal/mol, reaction energy 38 ± 1 kcal/mol
* SC1=CSCO1, Ea = 60 ± 1 kcal/mol, reaction energy 13 ± 1 kcal/mol  ([1,3] hydrogen shift)
* C=C1OCSS1, Ea = 62 ± 2 kcal/mol, reaction energy 8 ± 1 kcal/mol  ([1,3] shift of a group)
* CC(=S)OC=S, Ea = 72 ± 2 kcal/mol, reaction energy 8 ± 1 kcal/mol
* O=CSCC=S, Ea = 74 ± 1 kcal/mol, reaction energy 5 ± 1 kcal/mol
* C=[O+]C(=S)C[S-], Ea = 80 ± 2 kcal/mol, reaction energy 68 ± 2 kcal/mol  (ring opening)